Isomers by computed energy, eV (gas phase, electronic energies; best shapes found; ±0.02 eV)

isomer,energy
CS(=O)CC(=O)O[O-],0.00
CS(=O)/C=C(\[O-])OO,0.08
CS(=O)CC1([O-])OO1,0.39
C=C([O-])OOS(C)=O,0.62
C=S([O-])CC(=O)OO,1.08
[CH2-][S+](O)CC(=O)O[O-],1.54

isomer,energy
S=C=NCNCCl,0.00
ClC1=NCNCS1,0.01
S=CNC/N=C/Cl,0.30
ClSC1=NCNC1,0.33
C=NCNC(=S)Cl,0.37